Computed reactions, easiest found (gas phase, no zero-point energy; products apart; closed-shell steps only)

C=C[C@H](OC)[C@H](C)OCCO
- C/C=C/OC.C=COCCO: ΔE 22.3 ± 0.4 kcal/mol, Ea = 63.7 ± 0.4 kcal/mol
- C=C=CC(C)OCCO.CO: ΔE 30.4 ± 0.4 kcal/mol, Ea = 81.7 ± 0.4 kcal/mol
- CCCC(=O)C(C)OCCO: ΔE -22.9 ± 0.4 kcal/mol, Ea = 89.9 ± 0.5 kcal/mol
- C=C[C@H](OC)[C@H](C)OC.C=O: ΔE 24.3 ± 0.4 kcal/mol, Ea = 91.3 ± 0.5 kcal/mol
- C=C[C@H](OC)[C@H](C)[OH+][CH2-].C=O: ΔE 103.9 ± 0.4 kcal/mol, Ea = 94.5 ± 0.5 kcal/mol

C[C@H]1N[C@@H](F)C[C@@H]1F
- C[C@H]1N=CC[C@@H]1F.F: ΔE 11.1 ± 0.6 kcal/mol, Ea = 38.2 ± 0.6 kcal/mol
- C/C=N/C(F)CCF: ΔE 14.1 ± 0.6 kcal/mol, Ea = 88.1 ± 2.1 kcal/mol
- C[C@@H](/N=C/F)[C@H](C)F: ΔE 10.8 ± 0.6 kcal/mol, Ea = 90.1 ± 0.6 kcal/mol
- C=C[C-](C)/[NH+]=C\F.F: ΔE 63.9 ± 0.6 kcal/mol, Ea = 98.8 ± 0.6 kcal/mol

O=C1OCCC[C@]1(O)[C@@H](F)[SiH3]
- O=C1OCCCC1(O)C[SiH2]F: ΔE -56.6 ± 0.8 kcal/mol, Ea = 48.6 ± 0.8 kcal/mol
- O[C@]12CCCO[C@H]1O[SiH2][C@@H]2F: ΔE -20.4 ± 0.8 kcal/mol, Ea = 49.4 ± 0.8 kcal/mol
- O=C[C@]1(O)CCCO[SiH2][C@@H]1F: ΔE -19.3 ± 0.8 kcal/mol, Ea = 50.2 ± 0.8 kcal/mol
- O.O=C1OCCC/C1=C(/F)[SiH3]: ΔE 14.8 ± 0.8 kcal/mol, Ea = 68.0 ± 0.8 kcal/mol
- C=CC[C@@](O)(C(=O)O)[C@@H](F)[SiH3]: ΔE 6.1 ± 0.8 kcal/mol, Ea = 68.5 ± 0.8 kcal/mol
- F.O=C1OCCCC1(O)C=[SiH2]: ΔE 26.0 ± 0.8 kcal/mol, Ea = 72.0 ± 0.8 kcal/mol
- O.O=C1OCCC=C1C(F)[SiH3]: ΔE 8.9 ± 0.8 kcal/mol, Ea = 74.5 ± 0.8 kcal/mol

C/C(=N\N)OC=O
- CC(=O)N(N)C=O: ΔE -17.3 ± 0.5 kcal/mol, Ea = 23.1 ± 0.5 kcal/mol